[R]C=C with ammonia (addition): computed barriers against R (electronic energies, gas phase; relative to separate molecules; closed-shell steps only; lowest routes found; from a machine-learned potential, ±2 kJ/mol)

R = 4-chlorophenyl: C=Cc1ccc(Cl)cc1.N → NCCc1ccc(Cl)cc1

| R | barrier relative to R = H (kJ/mol) | reaction energy (kJ/mol) |
|---|---|---|
| trifluoromethyl | -51 | -76 |
| dihydroxyboryl | -36 | -80 |
| 4-pyridyl | -30 | -57 |
| 4-chlorophenyl | -17 | -56 |
| 2-thienyl | -15 | -53 |
| H | 0 | -70 |
| phenoxy | 10 | -61 |
(R = H: 233 kJ/mol)